Lowest calculated barriers found (gas phase, electronic energies; products apart; closed-shell steps only)

Reactant: CC(=O)C(=O)[C@]1(C)O[C@@H]1C
Product: C=CO/C(C)=C(\O)C(C)=O
Barrier: 168 ± 2 kJ/mol
Reaction energy: 12 ± 2 kJ/mol

Reactant: CC(=O)C(=O)[C@]1(C)O[C@@H]1C
Product: CC(=O)C(=O)C(C)C(C)=O
Barrier: 248 ± 9 kJ/mol
Reaction energy: -111 ± 2 kJ/mol

Reactant: CC(=O)C(=O)[C@]1(C)O[C@@H]1C
Product: C=CC(C)(O)C(=O)C(C)=O
Barrier: 260 ± 2 kJ/mol
Reaction energy: -39 ± 2 kJ/mol

Reactant: CC(=O)C(=O)[C@]1(C)O[C@@H]1C
Product: C=C(C(=O)C(C)=O)C(C)O
Barrier: 269 ± 2 kJ/mol
Reaction energy: -44 ± 2 kJ/mol

Reactant: C=CC(=O)C(=N)O
Product: C=CC(=O)C(N)=O
Barrier: 160 ± 2 kJ/mol
Reaction energy: -51 ± 2 kJ/mol

Reactant: C=CC(=O)C(=N)O
Product: C=CC(=O)C#N.O
Barrier: 285 ± 2 kJ/mol
Reaction energy: 61 ± 2 kJ/mol

Reactant: C=CC(=O)C(=N)O
Product: CC1OC(=N)C1=O
Barrier: 310 ± 2 kJ/mol
Reaction energy: 52 ± 2 kJ/mol

Reactant: C=CC(=O)C(=N)O
Product: C=C=C(O)C(=N)O
Barrier: 324 ± 2 kJ/mol
Reaction energy: 100 ± 2 kJ/mol

Reactant: C/C=C1\NC1(O)CC
Product: C/C=C(\N)C(=O)CC
Barrier: 106 ± 2 kJ/mol
Reaction energy: -158 ± 2 kJ/mol

Reactant: C/C=C1\NC1(O)CC
Product: CC[C@]1(O)C(=N)[C@@H]1C
Barrier: 117 ± 2 kJ/mol
Reaction energy: 7 ± 2 kJ/mol

Reactant: C/C=C1\NC1(O)CC
Product: C/C=C1N=C\1CC.O
Barrier: 243 ± 2 kJ/mol
Reaction energy: 78 ± 2 kJ/mol

Reactant: CC1=NOC(C)(N)CC1
Product: CC(=N)CC/C(C)=N\O
Barrier: 207 ± 3 kJ/mol
Reaction energy: 41 ± 3 kJ/mol

Reactant: CC1=NOC(C)(N)CC1
Product: CC(=N)CCC(C)N=O
Barrier: 217 ± 3 kJ/mol
Reaction energy: 113 ± 3 kJ/mol

Reactant: CC1=NOC(C)(N)CC1
Product: C=C(N)CC/C(C)=N\O
Barrier: 229 ± 3 kJ/mol
Reaction energy: 52 ± 3 kJ/mol

Reactant: CC1=NOC(C)(N)CC1
Product: C=C(N)CCC(C)N=O
Barrier: 264 ± 3 kJ/mol
Reaction energy: 130 ± 3 kJ/mol

Reactant: CC1=NOC(C)(N)CC1
Product: C[C@]12CC[C@](C)(N1)ON2
Barrier: 273 ± 3 kJ/mol
Reaction energy: 16 ± 3 kJ/mol

Reactant: CC1=NOC(C)(N)CC1
Product: C=C1CCC(C)(N)ON1
Barrier: 282 ± 3 kJ/mol
Reaction energy: 53 ± 3 kJ/mol

Reactant: CC1=NOC(C)(N)CC1
Product: C.CC1=NOC(=N)CC1
Barrier: 388 ± 9 kJ/mol
Reaction energy: 59 ± 3 kJ/mol

Reactant: C=C(C)CCPC
Product: CC1(C)CCPC1
Barrier: 367 ± 2 kJ/mol
Reaction energy: -76 ± 2 kJ/mol

Reactant: CNO[C@H](C)[C@H](N)NO
Product: CNOC(C)/C=N/O.N
Barrier: 234 ± 3 kJ/mol
Reaction energy: 22 ± 3 kJ/mol

Reactant: CNO[C@H](C)[C@H](N)NO
Product: CNOC(C)C(=N)N.O
Barrier: 241 ± 3 kJ/mol
Reaction energy: -157 ± 3 kJ/mol

Reactant: CNO[C@H](C)[C@H](N)NO
Product: C=N.C[C@@H](O)[C@H](N)NO
Barrier: 245 ± 3 kJ/mol
Reaction energy: -87 ± 3 kJ/mol

Reactant: CNO[C@H](C)[C@H](N)NO
Product: C=CC(N)NO.CNO
Barrier: 271 ± 3 kJ/mol
Reaction energy: 82 ± 3 kJ/mol

Reactant: CNO[C@H](C)[C@H](N)NO
Product: CC(=O)C(N)NO.CN
Barrier: 318 ± 3 kJ/mol
Reaction energy: -125 ± 3 kJ/mol